Easiest reactions found, calculated (gas phase, no zero-point energy; ±0.5 kcal/mol)

reaction, barrier, reaction energy (kcal/mol)
C1NC2=C1N=NN2 >> N#[N+][C-]1CNC1=N  12.8  -17.7
C1NC2=C1N=NN2 >> C=C1N=NNC1=N  26.1  -36.1
C1NC2=C1N=NN2 >> C1NC2N=NN=C12  53.0  7.5